Calculated reactions, lowest barriers found (gas phase, electronic energies; reactants and products apart; closed-shell steps only)

**C#CO[C@H](CO)C[C@H](O)CCl**

| product | reaction energy (kJ/mol) | barrier (kJ/mol) | kind |
|---|---|---|---|
| C=C=O.OC/C=C/C(O)CCl | -51 ± 3 | 145 ± 3 | loss of ketene |
| C=C=O.O/C=C/CC(O)CCl | -78 ± 3 | 161 ± 3 | loss of ketene |
| O[C@H](CCl)C[C@H]1COC[C]O1 | 53 ± 3 | 276 ± 3 |  |
| OC[C@@H]1C[C@@H](CCl)OC[C]O1 | 79 ± 3 | 277 ± 3 |  |


**C=C(C)ONC.CN1NC1=C=O**

| product | reaction energy (kJ/mol) | barrier (kJ/mol) | kind |
|---|---|---|---|
| CNOC1(C)CC([O-])=C2N[N+]21C | -87 ± 4 | 64 ± 4 | [3+2] cycloaddition |
| CNOC(C)(C)C(=O)C1=NN1C | -170 ± 4 | 130 ± 4 | addition |


**N=C(CCS)ONS**

| product | reaction energy (kJ/mol) | barrier (kJ/mol) | kind |
|---|---|---|---|
| N=S.NC(=O)CCS | -76 ± 9 | 137 ± 3 |  |
| NC1(ONS)CCS1 | 36 ± 2 | 137 ± 2 |  |
| N=C(O)CCS.N=S | -25 ± 9 | 195 ± 2 |  |
| N=C(S)CCS.N=O | 103 ± 2 | 274 ± 2 |  |
| C=S.CC(=N)ONS | 102 ± 2 | 356 ± 2 |  |


**CC1C=CCCCO1**

| product | reaction energy (kJ/mol) | barrier (kJ/mol) | kind |
|---|---|---|---|
| C/C=C/C=C\CCO | 26 ± 1 | 286 ± 1 |  |
| C=C/C=C\CCCO | 35 ± 1 | 294 ± 1 |  |
| C=CC/C=C\C(C)O | 44 ± 1 | 300 ± 1 |  |
| C/C=C/C1CCCO1 | -2 ± 1 | 301 ± 9 | [1,3] shift of a group |
| C/C=C\C=C/CCO | 31 ± 1 | 331 ± 1 |  |


**C1CC2=NOOC2C1**

| product | reaction energy (kJ/mol) | barrier (kJ/mol) | kind |
|---|---|---|---|
| O=CCCCC#[N+][O-] | -123 ± 2 | 11 ± 3 |  |


**CN/C(F)=C(\C)CO**

| product | reaction energy (kJ/mol) | barrier (kJ/mol) | kind |
|---|---|---|---|
| CN=C=C(C)CO.F | 74 ± 2 | 215 ± 2 | loss of hydrogen fluoride |
| C=C(CO)/C(F)=N/C.[H][H] | 92 ± 2 | 259 ± 2 | loss of hydrogen |
| C/N=C(\F)C(C)CO | -58 ± 2 | 264 ± 2 | [1,3] hydrogen shift |
| C/C=C(/F)NC.C=O | 85 ± 2 | 283 ± 2 | loss of formaldehyde |
| CN[C@H](F)[C@@]1(C)CO1 | 22 ± 2 | 338 ± 2 |  |


**CC(=S)OC#N.O=C(F)SSF**

| product | reaction energy (kJ/mol) | barrier (kJ/mol) | kind |
|---|---|---|---|
| CC(F)(OC#N)SC(=O)SSF | -47 ± 4 | 184 ± 4 |  |
| C=C(OC#N)SOC(F)SSF | 117 ± 4 | 249 ± 4 | addition |


**CC1=C(O)C1O.CC1C2=C1N2N**

| product | reaction energy (kJ/mol) | barrier (kJ/mol) | kind |
|---|---|---|---|
| C[C@H]1[C]N(N)[C@@]12[C@]1(C)[C@H](O)[C@@]12O | -407 ± 4 | 6 ± 4 |  |